Loss of water, calculated (gas phase, electronic energies; closed-shell steps only; ±0.6 kcal/mol)

(barrier; kcal/mol)
O[C@H]1CCCN[C@@H]1Cl → ClC1C=CCCN1.O: 78
C=CONC(C)(C)O → C=CONC(=C)C.O: 60
OC1(C(Cl)Br)CC1 → ClC(Br)=C1CC1.O: 78
CCC(N)(O)C[SiH3] → CC/C(N)=C\[SiH3].O: 54
C[C@H]1C(=N)[C@@H]1[C@@](C)(N)O → C/C(N)=C1/C(=N)C1C.O: 61
C=C(C(C)=O)C(O)(O)CC → C=C(C(C)=O)C(=O)CC.O: 44
CCC[C@H](N)[C@](C)(O)Cl → CCC/C(N)=C(\C)Cl.O: 85
CC(O)/C(=C/F)OP → C=C/C(=C/F)OP.O: 69
CC1=[NH+]CC(O)O1 → Cc1[nH+]cco1.O: 70
NOC1=CPCC1O → NOC1=CCP=C1.O: 51
C=CONC(C)(C)O → C=CON=C(C)C.O: 56
C[C@H](N)P(C)C[C@@H](O)Br → CC(N)P(C)/C=C/Br.O: 77
CCC[C@H](N)[C@](C)(O)Cl → C=C(Cl)C(N)CCC.O: 80
C[C@]1(O)CC[C@]1(Cl)CF → CC1=CCC1(Cl)CF.O: 75
C=C(C)C(C)(O)SCC → C=C(C)C(=C)SCC.O: 65